Reactions found by calculation (gas phase, electronic energies; products apart; closed-shell steps only; from a machine-learned potential, ±3 kJ/mol)

C/N=N/C(=[CH:1]\O)[NH:2][NH:3][CH3:4]>>C/N=N/C([CH2:1]O)=[NH:2].[NH:3]=[CH2:4]
broken N2–N3, C4–H5; formed C1–H5
Ea = 179 kJ/mol; ΔE -17 kJ/mol

C/N=N/C(=[CH:1]\O)[NH:2]NC>>C/N=N/C([CH2:1]O)=[N:2]\NC
broken N2–H3; formed C1–H3
Ea = 259 kJ/mol; ΔE -27 kJ/mol